Computed activation energies (gas phase, no zero-point energy; relative to the pair in contact; ±0.6 kcal/mol)

reaction, barrier (kcal/mol)
C=[N+]([O-])[O-].NC(=O)[SiH2]Cl -> C[N+](=O)[O-].N=C([O-])[SiH2]Cl | 8.7